Computed reactant, transition state and product (gas phase, electronic energies; ±0.03 eV)

C=CCC/C(C)=N/CO → C=CCCC(=C)N=C.O (loss of water)

22
reactant, positions in Å
C -1.005 -1.176 -3.350
C -1.790 -0.997 -2.288
C -1.375 -0.492 -0.940
C 0.083 -0.097 -0.833
C 0.502 0.399 0.526
C 1.968 0.718 0.660
N -0.374 0.490 1.449
C 0.064 0.934 2.761
O 0.988 0.045 3.362
H -1.407 -1.551 -4.278
H 0.055 -0.957 -3.327
H -2.844 -1.239 -2.384
H -1.602 -1.250 -0.187
H -2.000 0.360 -0.666
H 0.733 -0.940 -1.092
H 0.321 0.684 -1.562
H 2.375 1.038 -0.298
H 2.158 1.483 1.407
H 2.504 -0.178 0.976
H 0.568 1.900 2.709
H -0.821 1.038 3.386
H 0.539 -0.794 3.479

22
transition state, 2.40 eV above the reactant
C -1.043 -1.068 -3.396
C -1.774 -1.040 -2.282
C -1.337 -0.542 -0.938
C 0.076 0.007 -0.901
C 0.528 0.516 0.446
C 1.898 0.633 0.698
N -0.428 0.701 1.370
C 0.047 1.075 2.584
O 1.200 -0.065 3.094
H -1.456 -1.449 -4.320
H -0.022 -0.716 -3.424
H -2.794 -1.409 -2.330
H -1.438 -1.351 -0.210
H -2.032 0.226 -0.594
H 0.793 -0.744 -1.239
H 0.166 0.841 -1.603
H 2.585 0.394 -0.102
H 2.244 1.416 1.371
H 1.701 -0.066 2.105
H 0.696 1.949 2.664
H -0.661 0.997 3.400
H 0.692 -0.885 3.118

22
product, 0.41 eV relative to the reactant
C -0.861 -1.315 -3.045
C -0.840 -1.852 -1.826
C -0.227 -1.244 -0.601
C 0.407 0.126 -0.827
C 1.042 0.672 0.416
C 2.361 0.738 0.621
N 0.118 1.039 1.426
C 0.243 2.181 1.970
O -2.078 -0.499 2.602
H -1.323 -1.836 -3.871
H -0.425 -0.349 -3.258
H -1.299 -2.823 -1.679
H 0.539 -1.924 -0.218
H -0.984 -1.186 0.185
H 1.168 0.057 -1.602
H -0.354 0.829 -1.176
H 3.050 0.414 -0.144
H 2.765 1.081 1.563
H -1.362 -0.015 2.164
H 1.010 2.892 1.661
H -0.433 2.454 2.772
H -2.875 -0.020 2.375

Changing bonds at start, saddle and product (Å; atoms numbered as listed): C6–H19 1.09, 1.58, 4.10; C8–O9 1.41, 1.70, 3.60; O9–H19 2.84, 1.11, 0.97